Easiest reactions found, calculated (electronic energies, gas phase; reactants and products apart; closed-shell steps only; machine-learned potential, ±2 kJ/mol)

Start: OC1=CC(Cl)(C=S)CC1

| product | barrier (kJ/mol) | reaction energy (kJ/mol) | kind |
|---|---|---|---|
| Cl.OC1=CCC(C=S)=C1 | 117 | 42 | loss of hydrogen chloride |
| CCC(Cl)(C=S)C=C=O | 367 | 56 |  |

* * *

Start: CN(CF)SN.CP1CCCO1

| product | barrier (kJ/mol) | reaction energy (kJ/mol) | kind |
|---|---|---|---|
| CNCF.CP1CC(SN)CO1 | 308 | -13 |  |

* * *

Start: C=N/C(N)=C\C.C[C@H](N)[C@H]1OP1

| product | barrier (kJ/mol) | reaction energy (kJ/mol) | kind |
|---|---|---|---|
| C/C=C(/N)NCP1O[C@@H]1[C@H](C)N | 127 | -115 | addition |
| C[C@H]1PO[C@H]([C@H](C)N)CN=C1N | 177 | -226 |  |

* * *

Start: CC(C)C(C)C(=O)Br

| product | barrier (kJ/mol) | reaction energy (kJ/mol) | kind |
|---|---|---|---|
| Br.CC(=C=O)C(C)C | 164 | 130 | loss of hydrogen bromide |
| C/C=C(\O)Br.C=CC | 270 | 187 | loss of propene |
| Br.C[C@H]1C(=O)C[C@H]1C | 276 | 118 | loss of hydrogen bromide |
| CC(=O)C(Br)C(C)C | 327 | 22 |  |
| C/C(=C(/O)Br)C(C)C | 336 | 81 | [1,3] hydrogen shift |
| C/C(=C(\O)Br)C(C)C | 343 | 93 | [1,3] hydrogen shift |
| CC(C)Br.CC=C=O | 347 | 136 |  |
| C[C@@H](C=O)[C@H](C)CBr | 352 | 53 |  |